Addition: 10 computed examples (electronic energies, gas phase; relative to separate molecules; closed-shell steps only; from a machine-learned potential)

(reaction energy, barrier; kcal/mol)
N=CBr.Oc1ccccc1>>N[C@H](Br)[C@@H]1C=CC=CC1=O  -5.4 ± 0.7  26.3 ± 0.7
CCO.N=CC=O>>CCOC(O)C=N  -16.1 ± 0.5  31.0 ± 0.5
N=CC1CO1.O>>N[C@H](O)[C@H]1CO1  -15.1 ± 0.4  43.5 ± 0.4
CS.N#Cc1ccc(C=N)cc1>>CSC1CC(C=N)=CC=C1C#N  7.2 ± 0.8  60.1 ± 2.2
CC(=O)O.N=CCC(=O)O>>CC(O)(O)C(=N)CC(=O)O  -2.3 ± 0.7  81.0 ± 0.7
Cl.N=C[SiH3]>>NC([SiH3])Cl  -20.4 ± 0.3  8.4 ± 0.3
N=CF.Oc1ccccc1>>N[C@H](F)[C@@H]1C=CC=CC1=O  -1.9 ± 0.7  27.4 ± 0.7
N=CCC(=O)O.O=CO>>NC(CC(=O)O)OC=O  -16.6 ± 0.6  10.3 ± 0.6
C=N.CS>>CNSC  -11.3 ± 0.3  73.8 ± 0.3
C#CCC=N.NN>>[CH-]=C(CC=N)[NH2+]N  29.2 ± 0.5  32.9 ± 0.5